Calculated relative energies of isomers, kcal/mol (gas phase, electronic energies; best shapes found; machine-learned potential)

OC(=[OH+])CBr < OCC(=[OH+])Br < O/C([OH2+])=C/Br
0.0, 20.1 ± 0.3, 42.5 ± 0.4

C=C(F)[C@@]1(F)NOC[C@@]1(O)S < C/C(F)=C(/F)NOCC(O)=S < C=C(F)[C@@]1(F)[NH2+]O[CH-][C@@]1(O)S
0.0, 1.5 ± 0.8, 77.4 ± 0.8

CCC(=CO[SiH3])CC < CCC([SiH3])(C=O)CC < CCC([SiH2-])(C=[OH+])CC
0.0, 15.2 ± 0.6, 53.2 ± 0.6

C[C@H]1CCN[C@@]1(C)F < C[C@@H]1NCC[C@]1(C)F < C=CC(C)(F)CCN < C[C@@H]1[NH2+]C[CH-][C@]1(C)F
0.0, 6.3 ± 0.6, 22.6 ± 0.6, 69.0 ± 0.6

CCC(=[OH+])F < CC(=[OH+])CF < C/C([OH2+])=C/F < C=C([OH2+])CF < FCC1C[OH+]1
0.0, 2.5 ± 0.4, 28.8 ± 0.4, 29.3 ± 0.4, 33.1 ± 0.4

C=CC(=[OH+])Cc1ccc(C)cc1 < C[C+]1C=CC2(C=C1)CC(=O)C2C < C=CC(=[OH+])CC1=C[C@@H]2C[C@@H]2C=C1
0.0, 23.5 ± 0.5, 36.4 ± 0.5